Computed reactions and their energies (gas phase, no zero-point energy; products in contact; closed-shell steps only; machine-learned potential, ±0.7 kcal/mol)

Start: CCOP(=O)([O-])OC

| product | reaction energy (kcal/mol) |
|---|---|
| C=C.COP(=O)([O-])O | 9.8 |
| CC=O.CO[PH](=O)[O-] | 25.7 |
| C=O.CCO[PH](=O)[O-] | 31.4 |


Start: COP(=O)([O-])OCCC#N

| product | reaction energy (kcal/mol) |
|---|---|
| COP1(=O)OCCO1.[C-]#N | 38.7 |
| COP(=O)([O-])OCC=C=N | 33.1 |


Start: COP(=O)([O-])OCC1CCC1

| product | reaction energy (kcal/mol) |
|---|---|
| [CH2-]CCC1COP(=O)(OC)O1 | 61.3 |
| [CH2-]CC1COP(=O)(OC)OC1 | 62.6 |
| [CH2-]C1CCOP(=O)(OC)OC1 | 57.1 |